Isomers, calculated energies in kJ/mol (gas phase, electronic energies; best shapes found; from a machine-learned potential)

[O-]C(O)c1ccco1 < [O-]OCc1ccco1 < OOCc1[c-]cco1 < OOCc1cc[c-]o1 < OOCc1c[c-]co1 < C1=CC2OOC[C-]2O1
0, 301 ± 1, 355 ± 1, 365 ± 2, 389 ± 1, 396 ± 1

---

NCSC(=O)F < NCOC(F)=S < OC1(F)NCS1
0, 56 ± 2, 86 ± 2

---

C[C@@]12NN[C@@](C)(C[C@H]1O)O2 < CC(=O)C(O)C/C(C)=N\N < C=C1O[C@@](C)(NN)C[C@H]1O < C=C(O)C(O)C/C(C)=N\N < C=C(C=O)OC(C)(C)NN
0, 17 ± 3, 55 ± 3, 59 ± 3, 100 ± 3

---

CS[C@@]1(C)O[SiH2]C[Si@@H]1C < C=C(SC)[SiH](C)C[SiH2]O < C=[SiH]OC(C)([SiH2]C)SC
0, 10 ± 3, 222 ± 3

---

CC[C@@H](CO)[C@H](C)OC=N < C[C@@H]1OCNCC[C@H]1CO < C=NCC[C@@H](CO)[C@H](C)O < C/C=C(\CO)CCNCO < C=CC(CO)CCNCO < C=NCO[C@@H](C)[C@@H](C)CO
0, 19 ± 3, 50 ± 3, 65 ± 3, 70 ± 3, 74 ± 3

---

C/N=C1\C2=CO[C@@H]2SC[C@@H]1N < C#C/C(=N\C)C(N)CSC=O < C=NC1=C2CO[C@@H]2SC[C@@H]1N < C=C(N)/C(=N/C)C1=COC1S < C/N=C(\C1=COC1)C(N)C=S
0, 5 ± 3, 18 ± 3, 34 ± 3, 70 ± 3

---

CCSC(C)C(C)=O < CCO[C@@]1(C)S[C@@H]1C < CCOC(C)C(C)=S < CCOC(C)(C)C=S < C=CC(C)(S)OCC
0, 67 ± 2, 83 ± 2, 88 ± 2, 96 ± 2

---

O=C1CC(F)CN1 < OC1=NCC(F)C1 < OC1=CC(F)CN1 < [O-]C1=CC(F)C[NH2+]1 < C=[NH+][C-](O)/C=C/F < [OH2+]C1=CC(F)C[N-]1
0, 46 ± 2, 97 ± 2, 145 ± 2, 310 ± 2, 399 ± 2

---

C=C(C)COC=O < C=C1COC(O)C1 < C=C(CO)CC=O
0, 25 ± 1, 51 ± 1

---

C/C(Br)=C\C(=O)CCl < C=C1O[C@@](C)(Br)[C@H]1Cl < CC1=CC(Br)(CCl)O1 < CC1(Br)C=C(CCl)O1
0, 72 ± 2, 95 ± 2, 98 ± 2